Calculated reactions, lowest barriers found (gas phase, electronic energies; reactants and products apart; closed-shell steps only; from a machine-learned potential)

reaction, barrier, reaction energy (kJ/mol)
CO[C@@H](Br)[Si@@](C)(F)CC(C)C >> CO[C@H](CC(C)C)[Si@](C)(F)Br  193 ± 3  -92 ± 3
CO[C@@H](Br)[Si@@](C)(F)CC(C)C >> CO[C@H](C)[Si@](F)(Br)CC(C)C  241 ± 3  -89 ± 3
CO[C@@H](Br)[Si@@](C)(F)CC(C)C >> C=C(C)C.CO[C@@H](Br)[Si@@H](C)F  308 ± 3  138 ± 3
CO[C@@H](Br)[Si@@](C)(F)CC(C)C >> C.COC(Br)/[Si](F)=C/C(C)C  410 ± 3  261 ± 3
CO[C@@H](Br)[Si@@](C)(F)CC(C)C >> C=[Si](F)CC(C)C.COCBr  413 ± 3  244 ± 3
CC#CC#CC1=CC1=O >> C=C=C=C=CC1=CC1=O  339 ± 2  38 ± 2
C/C(N)=C(\S)Br.CC1NP1 >> C[C@@H]1NP1[C@@](S)(Br)[C@@H](C)N  177 ± 3  -94 ± 3
C/C(N)=C(\S)Br.CC1NP1 >> C[C@@H]1PN1[C@@](C)(N)[C@@H](S)Br  184 ± 3  -51 ± 3